[1,3] hydrogen shift, calculated (electronic energies, gas phase; closed-shell steps only; machine-learned potential, ±0.6 kcal/mol)

(reaction energy, barrier; kcal/mol)
CCN(C)/N=C/F | CC[NH+](C)/N=[C-]/F | 36 | 46
C/C(O)=C/C(Cl)CF | CC(=O)CC(Cl)CF | -10 | 59
CC/C(C)=C(\N)C(O)C=O | CC/C(C)=C([NH3+])/C(O)=C/[O-] | 40 | 60
O=C1[SiH2]NC[C@H]2OCO[C@H]12 | OC1=[SiH]NC[C@H]2OCO[C@H]12 | 30 | 65
O=C=C1O[C@H]2C[C@@]2(F)CC1=O | O=C=C1O[C@H]2C[C@@]2(F)C=C1O | 12 | 65
O=[N+]([O-])COCc1ccncc1 | [O-]/[N+](O)=C\OCc1ccncc1 | 15 | 66
CC(C)CC(=N)CO | CC(C)/C=C(/N)CO | 7 | 70
CN(C)COCC(N)=O | CN(C)CO/C=C(\N)O | 28 | 72
CC1=NC(=S)OC1C | C=C1NC(=S)OC1C | -1 | 74
CC(=O)COCBr | C=C(O)COCBr | 11 | 76